Easiest reactions found, calculated (electronic energies, gas phase; reactants and products apart; closed-shell steps only; from a machine-learned potential)

From CC(C)=C=C(C)CCN

| product | barrier (kJ/mol) | reaction energy (kJ/mol) | kind |
|---|---|---|---|
| C=C(C)C=C(C)C.C=N | 193 ± 3 | +46 ± 3 |  |
| C=CC(C)=C=C(C)C.N | 290 ± 3 | +47 ± 3 | loss of ammonia |
| CC1=CC(C)(C)NCC1 | 292 ± 3 | -114 ± 3 |  |

From C=C(F)C(CC#CC)OC

| product | barrier (kJ/mol) | reaction energy (kJ/mol) | kind |
|---|---|---|---|
| C=C=C(CC#CC)OC.F | 341 ± 3 | +105 ± 3 | loss of hydrogen fluoride |
| C#CC.C=C(F)C(=C)OC | 477 ± 3 | +84 ± 3 |  |

From C=C(C)CN.C=C1NS1

| product | barrier (kJ/mol) | reaction energy (kJ/mol) | kind |
|---|---|---|---|
| CC(C)(CN)CC1=NS1 | 103 ± 3 | -146 ± 3 | addition |
| CC1(CN)CNC(=S)C1 | 115 ± 9 | -333 ± 3 |  |
| C/C(=C/N)CC1(C)NS1 | 154 ± 3 | -184 ± 3 | addition |
| C=C(CN)CCC1NS1 | 160 ± 3 | -129 ± 3 | addition |

From C=NSCC1CC1=C

| product | barrier (kJ/mol) | reaction energy (kJ/mol) | kind |
|---|---|---|---|
| C1=C2CCNSCC12 | 204 ± 2 | -6 ± 2 |  |
| C1CC2=C(CSN1)C2 | 247 ± 2 | -7 ± 2 |  |
| C=C1CC1C=S.C=N | 251 ± 3 | +60 ± 2 |  |
| C=NS/C=C/C(=C)C | 271 ± 2 | -97 ± 2 |  |
| C=CC/C=C/SN=C | 290 ± 3 | -64 ± 2 |  |